Calculated reaction energies (gas phase, electronic energies; products apart, ions in contact; closed-shell steps only; from a machine-learned potential, ±0.5 kcal/mol)

Start: C=NCC(C)/C(C)=C(\F)Cl

| product | reaction energy (kcal/mol) |
|---|---|
| C=NCC(F)(Cl)/C(C)=C\C | -2.6 |
| C=C/C(C)=C(\F)Cl.C=NC | 21.8 |
| C=N[C@H]1[C@H](C)[C@]1(C)[C@@H](F)Cl | 1.2 |
| CC1=CCN(C)CC1(F)Cl | -18.1 |

Start: CC[C@H]1OC[C@H](F)N[C@H]1F

| product | reaction energy (kcal/mol) |
|---|---|
| CC[C@@H]1C=N[C@@H](F)CO1.F | 14.8 |
| CC[C@H]1OCC=N[C@H]1F.F | 16.1 |
| CCCOCC(F)/N=C\F | 21.2 |

Start: N[C@H]1C[C@H](Cl)[C@@H]1O

| product | reaction energy (kcal/mol) |
|---|---|
| C[C@H](Cl)[C@H](O)C=N | -10.5 |
| Cl.N[C@H]1C=C[C@@H]1O | 26.0 |
| [Cl-].[NH3+]C1CC=C1O | 4.0 |
| N[C@@H]1[C@@H](O)C[C@H]1Cl | 0.3 |
| NC1=CC(Cl)C1.O | 10.7 |
| NC(C=O)CCCl | -10.1 |
| NCCC(Cl)C=O | -9.7 |
| N[C@H]1C[C@@H]1[C@@H](O)Cl | 3.2 |